Isomers by computed energy, kJ/mol (gas phase, electronic energies; best shapes found; ±2 kJ/mol)

| isomer | energy |
|---|---|
| CC/N=C1/CCC1O | 0 |
| C=CC(=C)N(O)CC | 128 |
| CC[N+]([O-])=C1CCC1 | 134 |
| CCN(O)C1=CCC1 | 159 |

| isomer | energy |
|---|---|
| COC1(O)CNC=C1C | 0 |
| CO[C@@]1([O-])C[NH+]=C[C@H]1C | 147 |
| C=[NH+][CH-]/C(C)=C(\O)OC | 178 |

| isomer | energy |
|---|---|
| C=C1ON(C)CC1=O | 0 |
| CN1CC12OCC2=O | 7 |
| CN1CC2=C(CO2)O1 | 257 |

| isomer | energy |
|---|---|
| CSC1=C(C(C)O)N=CC1 | 0 |
| C#C[C@]1(SC)NCO[C@H]1C | 146 |
| C#C[C@@](N=C)(SC)[C@H](C)O | 175 |

| isomer | energy |
|---|---|
| CC1=PCCSS1 | 0 |
| CC(=S)P1CCS1 | 3 |
| C=C(S)P1CCS1 | 28 |
| CC(=S)P1(=S)CC1 | 30 |
| C/C(S)=P/CC=S | 77 |

| isomer | energy |
|---|---|
| C=C1C(=S)CC1Cl | 0 |
| S=C(Cl)C1=CCC1 | 2 |
| S=CC1=CCC1Cl | 16 |
| S=C=C1CCC1Cl | 30 |